Calculated reactions, lowest barriers found (gas phase, no zero-point energy; relative to separate molecules; from a machine-learned potential, ±0.8 kcal/mol)

Start: C=C(O)C1C=C1.C=C=C=C(O)P
→ C=C=C(C(O)=P)C(C)(O)C1C=C1: activation energy 25.7 kcal/mol, ΔE -34.7 kcal/mol
→ C=C=C=C(P)OC(C)(O)C1C=C1: activation energy 28.8 kcal/mol, ΔE -19.3 kcal/mol